Calculated start, saddle point and product (gas phase, no zero-point energy; machine-learned potential, ±2 kJ/mol)

BrCC1CCC1.[O-]O → OOCC1CCC1.[Br-] (substitution at carbon)

Reactant (Å):
C 0.573 1.321 0.165
Br 0.368 3.012 -0.894
C -0.504 0.370 -0.262
C -0.368 -1.102 0.189
C -0.925 -1.527 -1.189
C -0.525 -0.134 -1.723
H 0.548 1.609 1.208
H 1.569 0.969 -0.080
H -1.485 0.765 0.012
H -0.893 -1.392 1.093
H 0.682 -1.351 0.320
H -0.488 -2.400 -1.673
H -2.011 -1.644 -1.167
H -1.185 0.366 -2.431
H 0.488 -0.144 -2.129
O 1.194 -0.216 2.339
O 1.709 1.038 3.000
H 1.225 0.970 3.825

Transition state (Å), 8 kJ/mol above it:
C 0.584 1.260 0.311
Br 0.269 2.990 -1.042
C -0.484 0.321 -0.155
C -0.383 -1.179 0.216
C -0.957 -1.518 -1.175
C -0.511 -0.114 -1.638
H 0.475 1.807 1.227
H 1.600 1.045 0.027
H -1.464 0.712 0.127
H -0.915 -1.507 1.104
H 0.663 -1.461 0.315
H -0.553 -2.382 -1.702
H -2.046 -1.596 -1.153
H -1.145 0.447 -2.320
H 0.505 -0.132 -2.035
O 1.245 -0.087 2.017
O 1.854 0.965 2.873
H 1.238 0.940 3.608

Product (Å), at -222 kJ/mol:
C 0.603 0.908 0.438
Br -0.097 4.588 0.562
C -0.393 -0.101 -0.065
C -0.324 -1.553 0.458
C -0.642 -2.038 -0.974
C -0.186 -0.656 -1.492
H 0.537 1.843 -0.126
H 1.624 0.512 0.363
H -1.402 0.299 0.047
H -1.002 -1.839 1.259
H 0.697 -1.804 0.749
H -0.121 -2.920 -1.345
H -1.714 -2.177 -1.114
H -0.748 -0.195 -2.302
H 0.874 -0.662 -1.752
O 0.285 1.149 1.795
O 1.195 2.176 2.256
H 0.789 2.981 1.845

Changing bonds at start, saddle and product (Å; atoms numbered as listed): C1-Br2 2.01, 2.22, 3.75; C1-O16 2.73, 2.27, 1.42


BrCBr.O=N[O-] → O=NOCBr.[Br-] (substitution at carbon)

Reactant (Å):
C -0.459 0.330 -0.845
Br 0.270 0.380 -2.642
Br -2.362 -0.012 -0.866
H -0.305 1.301 -0.398
H 0.040 -0.451 -0.268
O 0.733 0.563 1.948
N 1.028 -0.633 2.191
O 0.952 -1.431 1.216

Transition state (Å), 63 kJ/mol above it:
C -0.098 0.382 -0.492
Br 0.469 0.696 -2.840
Br -1.956 0.121 -0.596
H 0.244 1.383 -0.347
H 0.508 -0.498 -0.480
O -0.008 0.384 1.563
N 0.294 -0.724 2.134
O 0.444 -1.698 1.397

Product (Å), at -67 kJ/mol:
C -0.370 0.255 -0.135
Br 1.725 1.231 -2.529
Br -2.301 -0.079 0.061
H -0.234 1.147 -0.734
H 0.041 -0.611 -0.636
O 0.207 0.483 1.118
N 0.550 -0.681 1.858
O 0.276 -1.698 1.336

Changing bonds at start, saddle and product (Å; atoms numbered as listed): C1-Br2 1.94, 2.44, 3.33; C1-O6 3.05, 2.06, 1.40


BrCC1CCC1 → BrC1CCCC1

Reactant (Å):
C -1.755 0.447 -0.162
Br -2.501 0.617 -1.958
C -0.258 0.537 -0.197
C 0.498 0.197 1.114
C 1.575 -0.496 0.251
C 0.539 -0.586 -0.892
H -2.091 -0.519 0.201
H -2.212 1.241 0.421
H 0.053 1.513 -0.572
H -0.062 -0.528 1.707
H 0.800 1.024 1.752
H 2.002 -1.423 0.622
H 2.380 0.193 0.002
H 0.873 -0.414 -1.911
H -0.015 -1.526 -0.852

Transition state (Å), 241 kJ/mol above it:
C -1.398 0.300 0.271
Br -2.572 0.410 -2.172
C -0.340 0.618 -0.541
C 0.403 0.248 1.180
C 1.354 -0.571 0.283
C 0.575 -0.464 -1.044
H -1.713 -0.725 0.381
H -1.972 1.077 0.750
H -0.139 1.659 -0.748
H -0.102 -0.300 1.969
H 0.748 1.212 1.536
H 1.502 -1.587 0.636
H 2.322 -0.081 0.223
H 1.162 -0.168 -1.905
H -0.004 -1.350 -1.293

Product (Å), at -81 kJ/mol:
C -1.111 0.328 0.502
Br -1.982 0.553 -2.258
C -0.595 0.611 -0.897
C 0.196 0.140 1.278
C 1.168 -0.537 0.278
C 0.484 -0.443 -1.103
H -1.690 -0.598 0.483
H -1.746 1.121 0.893
H -0.186 1.617 -0.963
H 0.057 -0.444 2.185
H 0.584 1.113 1.577
H 1.351 -1.575 0.543
H 2.132 -0.033 0.276
H 1.165 -0.190 -1.913
H 0.000 -1.386 -1.355

Changing bonds at start, saddle and product (Å; atoms numbered as listed): C1-Br2 1.95, 2.71, 2.90; C3-C4 1.55, 1.91, 2.36; C1-C4 2.60, 2.02, 1.53; Br2-C3 2.85, 2.77, 1.94